Calculated reactions, lowest barriers found (gas phase, no zero-point energy; reactants and products apart; closed-shell steps only)

reaction, reaction energy, barrier (kcal/mol)
CSC1CCN1.Cc1c(F)soc1=O >> CS[C@H]1CCN1[C@@]1(O)OSC(F)=C1C  -0.8 ± 1.0  42.9 ± 1.0
N[C@H](CO)[C@H]1CCSCO1 >> C=C(N)C1CCSCO1.O  7.2 ± 0.7  75.3 ± 0.7
N[C@H](CO)[C@H]1CCSCO1 >> NC(/C=C/CSCO)CO  13.3 ± 0.7  81.4 ± 0.7
N[C@H](CO)[C@H]1CCSCO1 >> C=C[C@@H](OCS)[C@H](N)CO  22.1 ± 0.7  83.7 ± 2.1
C=C=C=NCS.C[C@H]1C[C@]1(P)S >> C=C/C(=N/CS)P[C@]1(S)C[C@@H]1C  -46.2 ± 0.8  27.5 ± 2.2
ON1C=C=CCC1=S >> ON1C=C2CC2C1=S  0.2 ± 0.6  43.1 ± 0.6
ON1C=C=CCC1=S >> OC1C2=CCC(=S)N21  -20.5 ± 0.6  45.0 ± 2.1
ON1C=C=CCC1=S >> C#CC1CC(=S)N1O  -0.6 ± 0.6  48.5 ± 2.1
ON1C=C=CCC1=S >> C#C/C=N/O.C=C=S  21.8 ± 0.6  53.4 ± 0.8
ON1C=C=CCC1=S >> O[N+]1=CC#CCC1[S-]  36.6 ± 0.6  68.3 ± 0.6
C[C@H]1C[C@H](C=O)C=C[SiH2]1 >> C[C@H]1C[C@H]2[C@H]3C[Si@@H]1O[C@@H]23  -22.5 ± 0.6  53.0 ± 0.6
C[C@H]1C[C@H](C=O)C=C[SiH2]1 >> C[C@H]1C[C@@H]2CO[C@@H]2C=[SiH]1  40.0 ± 0.6  68.2 ± 0.6
C[C@H]1C[C@H](C=O)C=C[SiH2]1 >> C=O.CC1C=CC=C[SiH2]1  27.8 ± 0.6  72.9 ± 0.7
C[C@H]1C[C@H](C=O)C=C[SiH2]1 >> C=CCC(C=O)CC=[SiH2]  46.7 ± 0.6  74.1 ± 2.2
C[C@H]1C[C@H](C=O)C=C[SiH2]1 >> C=O.CC1CC=C=C[SiH2]1  58.4 ± 0.6  96.4 ± 0.6
NC1(CF)C/C(=C2/CN2)O1 >> N=C(CF)C/C(O)=C1/CN1  -10.4 ± 0.7  27.5 ± 0.7
NC1(CF)C/C(=C2/CN2)O1 >> N[C@]1(CF)CC(=O)[C@@]12CN2  -25.7 ± 0.7  28.3 ± 0.7
NC1(CF)C/C(=C2/CN2)O1 >> C/C(OC(=N)CF)=C1/CN1  -9.1 ± 0.7  92.9 ± 0.7
NC(N)=C=CCCl >> N=C(N)/C=C\CCl  -22.8 ± 0.5  40.0 ± 0.5
NC(N)=C=CCCl >> C=CC(Cl)=C(N)N  -20.5 ± 0.5  47.3 ± 0.5
NC(N)=C=CCCl >> [NH-]C([NH3+])=C=CCCl  37.8 ± 0.5  53.9 ± 0.5
NC(N)=C=CCCl >> NC(N)=C/C=C/Cl  -20.0 ± 0.5  61.3 ± 0.6
NC(N)=C=CCCl >> NC1=[C-]C(CCl)[NH2+]1  55.2 ± 0.5  62.3 ± 0.5
CCC1=C(N)N(O)CO1 >> CCC1(O)OCN=C1N  -55.6 ± 0.6  25.1 ± 0.7
O=C1O[NH+]2CC(C(=O)O)[BH-]12 >> O=C(O)C1C[NH+]2O[BH-]12.[C-]#[O+]  2.6 ± 0.7  37.7 ± 0.7
O=C1O[NH+]2CC(C(=O)O)[BH-]12 >> O=C(O)C1BNC1.O=C=O  -58.0 ± 0.7  40.1 ± 2.1
O=C1O[NH+]2CC(C(=O)O)[BH-]12 >> O=C(O)C1C[NH+]2O[BH-]2C1=O  -11.6 ± 0.7  53.6 ± 0.7
O=C1O[NH+]2CC(C(=O)O)[BH-]12 >> O=C1O[NH+]2CC[BH-]12.O=C=O  -0.3 ± 0.7  68.7 ± 0.7
OCC12N=C1CNN2 >> OCC1=N[C]CNN1  8.8 ± 0.6  32.8 ± 0.6
OCC12N=C1CNN2 >> N=C1CNN=C1CO  -59.8 ± 0.6  51.4 ± 0.6
OCC12N=C1CNN2 >> C1O[C@]23CNN[C@]12N3  2.0 ± 0.6  59.9 ± 0.6
ClC1=N[C@H]2[C@H](Cl)[C@@H]12 >> ClC1=C[C@@H]2[C@@H](Cl)N12  8.7 ± 0.5  28.5 ± 0.5
ClC1=N[C@H]2[C@H](Cl)[C@@H]12 >> ClC1=CC(Cl)C=N1  -38.5 ± 0.5  30.9 ± 2.1
ClC1=N[C@H]2[C@H](Cl)[C@@H]12 >> Cl[C@H]1[C@@H]2C=N[C@]12Cl  7.1 ± 0.5  32.7 ± 0.5
ClC1=N[C@H]2[C@H](Cl)[C@@H]12 >> ClC1=N[C]C(Cl)C1  21.4 ± 2.1  48.8 ± 0.5
ClC1=N[C@H]2[C@H](Cl)[C@@H]12 >> ClC(Cl)[C@H]1C2=N[C@@H]21  34.2 ± 0.5  67.5 ± 0.5
C/C(O)=C(\Cl)C(=N)O >> CC(=O)/C(Cl)=C(\N)O  -8.7 ± 0.6  22.6 ± 0.6
C/C(O)=C(\Cl)C(=N)O >> C/C(O)=C(\Cl)C(N)=O  -18.3 ± 0.6  29.3 ± 0.6
C/C(O)=C(\Cl)C(=N)O >> CC(=O)C(Cl)=C=N.O  30.9 ± 0.6  43.2 ± 0.6
C/C(O)=C(\Cl)C(=N)O >> C=C(O)/C(Cl)=C(\N)O  11.9 ± 0.6  80.8 ± 0.6
C/C(O)=C(\Cl)C(=N)O >> C=C([OH2+])/C(Cl)=C(/[NH-])O  68.8 ± 0.6  84.3 ± 0.6